Calculated reactions, lowest barriers found (gas phase, electronic energies; products apart; machine-learned potential)

CN1NCOC1O

| product | barrier (kJ/mol) | reaction energy (kJ/mol) |
|---|---|---|
| CN(C=O)NCO | 161 ± 2 | -33 ± 2 |
| CNNCOC=O | 188 ± 2 | -18 ± 2 |
| C=NC(O)OCN | 297 ± 9 | -39 ± 2 |
| CN1NCOC1=O.[H][H] | 308 ± 2 | 26 ± 2 |